Loss of hydrogen fluoride, calculated barrier and reaction energy (gas phase, no zero-point energy; products apart, ions in contact; closed-shell steps only; from a machine-learned potential)

barrier, reaction energy in kJ/mol
- CC[C@H]([C@@H](C)F)[C@@](N)(O)F → C/C=C(\CC)C(N)(O)F.F: 261 ± 3, 60 ± 3
- C=C(CNO)C(C)(F)NS → C=C(CNO)/C(C)=[NH+]/[S-].F: 132 ± 3, 43 ± 3
- CC/C=C(\C)[C@H](F)[C@@H](C)Cl → CC/C=C(C)/C=C(/C)Cl.F: 263 ± 3, 51 ± 3
- C=C1[C@H](C)SC=C(C)[C@]1(C)F → C=C1C(=C)C(C)SC=C1C.F: 226 ± 3, 39 ± 3
- C=C(OC)[C@]1(F)CC[C@H]1N → C=C(OC)C1=CCC1N.F: 266 ± 3, 89 ± 3
- CC(CCl)C/C=C(\O)CF → C=C(O)/C=C\C(C)CCl.F: 322 ± 3, 45 ± 3
- N[C@H]1C[C@H]2C[C@@]2(F)S1 → F.NC1CC2=C(C2)S1: 331 ± 2, 204 ± 2
- CCCCC(C)(O)F → CCCCC(C)=O.F: 172 ± 2, 39 ± 2
- CCC(=O)N(C)CF → CN1CCCC1=O.F: 314 ± 2, -20 ± 2
- OC/C(=N\[OH2+])OC(F)(F)F → F.OC/C(=N\O)[O+]=C(F)F: 260 ± 3, 109 ± 3
- C=CC(F)(/C=C/O)ONCN → C=CC(=C=CO)ONCN.F: 241 ± 3, 116 ± 3
- C=CC([Se]C)C(F)(F)F → C=CC([Se]C)=C(F)F.F: 309 ± 3, 112 ± 3
- NCC1=C(Br)CCC1F → F.NCC1=C(Br)CC=C1: 224 ± 3, 50 ± 3
- B/C(C#CCl)=C(/O)F → BC(=C=O)C#CCl.F: 219 ± 2, 23 ± 2
- NC1(F)CCCCC1=S → F.NC1=CCCCC1=S: 179 ± 3, 42 ± 3
- N#Cc1ccc(C/C(=N/[OH2+])C(F)F)cc1 → F.N#Cc1ccc(C/C(=C/F)N=[OH+])cc1: 92 ± 4, 58 ± 4
- C/C(F)=N/[OH2+] → CC#[N+]O.F: 102 ± 1, -15 ± 1
- C=C[C@H](C(=O)F)[C@@H](N)O → C=CC(=C=O)C(N)O.F: 245 ± 3, 116 ± 3
- C=CC(CF)[Se]C → C=CC(=C)[Se]C.F: 266 ± 2, 40 ± 2
- [OH2+]/N=C(/Cc1ccc(F)cc1)C(F)(F)F → F.[OH+]=NC(Cc1ccc(F)cc1)=C(F)F: 77 ± 4, 46 ± 4
- N[C@H]1C[C@H]2C[C@@]2(F)S1 → F.N[C@H]1C[C@H]2C=C2S1: 357 ± 3, 198 ± 2
- NC/C(=N/[OH2+])C(F)(F)F → F.NCC(N=[OH+])=C(F)F: 76 ± 3, 41 ± 3
- C[C@]12O[C@H]1OC[C@]2(F)Br → C[C@]12O[C@H]1OC=C2Br.F: 305 ± 3, 54 ± 3
- CC/C(C)=C(\F)CO → CCC(C)=C=CO.F: 325 ± 2, 95 ± 2